Isomers by computed energy, kcal/mol (gas phase, electronic energies; best shapes found; from a machine-learned potential)

isomer,energy
C=NC/C(F)=C\C(=O)F,0.0
FC1=CN=COC(F)C1,2.2 ± 0.6
FC1=CNCOC(F)=C1,7.1 ± 0.7
FC1=CC(F)OCN=C1,8.7 ± 0.6
O=C/N=C\C(F)/C=C/F,15.2 ± 0.6
C=NC(F)/C(F)=C\C=O,17.5 ± 0.6
O=C/C=C(F)\C=N/CF,18.0 ± 0.6
C=N/C=C(/F)[C@@H]1O[C@H]1F,36.9 ± 0.6

isomer,energy
Nc1cccc([O-])c1,0.0
N=C1C=C([O-])C=CC1,11.5 ± 0.6
[NH-]c1cccc(O)c1,15.2 ± 0.6
Nc1[c-]c(O)ccc1,33.1 ± 0.6
Nc1cc[c-]c(O)c1,39.6 ± 0.6
NC1=CC(=O)C[C-]=C1,51.7 ± 0.6

isomer,energy
C=NC(C)CN1NCCP1,0.0
C=NC(C)CN(N=C)PC,7.6 ± 0.8
C=NC(C)CN1[NH2+]CC[P-]1,33.9 ± 0.7
C=NC(C)C[NH+]1N[CH-]CP1,68.1 ± 0.7
C=NC(C)[CH-]N1[NH2+]CCP1,70.3 ± 0.7

isomer,energy
N/C(=C1\CS1)C(O)[SiH2]Br,0.0
C=C1S[C@@]1(N)[C@](O)([SiH3])Br,26.9 ± 0.6
N/C(=C1\CS1)C(O)([SiH3])Br,29.9 ± 0.6

isomer,energy
CC1(Br)CCC(=C=S)C1=O,0.0
CC1=CCC(=C=S)C1(O)Br,14.8 ± 0.7
CC(Br)(C=O)CC=C=C=S,37.9 ± 0.7
CC1(Br)CCC2=C1OC2=S,42.2 ± 0.7
CC(Br)(C#[O+])CCC#C[S-],75.3 ± 2.1

isomer,energy
C=C[Si](C=O)(OC)C(C)=O,0.0
C=C[Si](C=O)(OC)C(=C)O,3.7 ± 0.7
C=C1O[C@@H](C)[Si@@]1(C=O)OC,15.3 ± 0.7